Computed reactions, easiest found (electronic energies, gas phase; reactants and products apart; closed-shell steps only)

reaction, barrier, reaction energy (kcal/mol)
C=C(Cl)[C@]1(C)CC(C)=N[C@@H]1O>>CC1=C(Cl)CC(C)(/N=C/O)C1,47 ± 1,-6 ± 1
C=C=NC(C)=N.FC1(F)CO1>>CC(=N)/N=C1/CCC(F)(F)O1,38 ± 1,-74 ± 1
C=C=NC(C)=N.FC1(F)CO1>>CC(=N)/N=C1/CCOC1(F)F,66 ± 1,-58 ± 1
CC(=O)/[O+]=C(C)/C=C/[SiH3]>>C=C(O)/[O+]=C(C)/C=C/[SiH3],82 ± 1,19 ± 1
S=CC1=NCC1>>C=NC(=C)C=S,35 ± 1,-1 ± 1
S=CC1=NCC1>>S/C=C1\CC=N1,65 ± 1,5 ± 1
S=CC1=NCC1>>[S-]/C=C1\CC=[NH+]1,68 ± 1,23 ± 1
S=CC1=NCC1>>S=C=C1CCN1,72 ± 2,14 ± 1
C=C1C/C(=C\Cl)C1(F)OCC>>C=C.C=C1C/C(=C\Cl)C1(O)F,71 ± 1,19 ± 1
C=C1C/C(=C\Cl)C1(F)OCC>>C[C@H]1C[C@H]2C/C(=C\Cl)[C@]2(F)O1,101 ± 1,3 ± 1
C=C1C/C(=C\Cl)C1(F)OCC>>C=C1C[C@H]2[C@H](Cl)[C@@H](C)O[C@]12F,103 ± 1,3 ± 1
C1CC2=C1N2.CC1=CCB1O>>CC1=[B-](O)C[C@H]1[C@@]12CCC1=[NH+]2,1 ± 1,-26 ± 2
C=C=C1CCCS1>>C=CCC(=S)C=C,79 ± 2,3 ± 1
CN(O)C=O.CSC(N)C=N>>CS[C@H](C=N)N[C@H](O)N(C)O,38 ± 1,-2 ± 1
CN(O)C=O.CSC(N)C=N>>CS[C@H](N)/C=N\[C@@H](O)N(C)O,41 ± 1,1 ± 1
CN(C)[SiH2]CC1(Cl)NC=C1Cl>>CN(C)[SiH2]C/C(Cl)=C(/Cl)C=N,29 ± 1,-20 ± 1
CN(C)[SiH2]CC1(Cl)NC=C1Cl>>CN(C)[SiH2]CC1=NC=C1Cl.Cl,43 ± 1,37 ± 1
CN(C)[SiH2]CC1(Cl)NC=C1Cl>>CN(C)[SiH2]/C=C(Cl)\C(Cl)=C/N,63 ± 1,-18 ± 1
CN(C)[SiH2]CC1(Cl)NC=C1Cl>>CN(C)[SiH2]C[C@]1(Cl)N2C[C@]21Cl,75 ± 2,12 ± 1
CO/C(F)=C(/C)[SiH3]>>CC(C)([SiH3])C(=O)F,53 ± 2,-32 ± 1
CO/C(F)=C(/C)[SiH3]>>CC#CF.CO[SiH3],60 ± 1,31 ± 1
CO/C(F)=C(/C)[SiH3]>>CC([SiH3])=C=O.CF,75 ± 1,6 ± 1
CO/C(F)=C(/C)[SiH3]>>CC1=C(F)OC[SiH2]1.[H][H],76 ± 1,12 ± 1
C/N=C(/N[SiH3])C(C)C>>CC(C)C(=N)N(C)[SiH3],12 ± 1,1 ± 1
C/N=C(/N[SiH3])C(C)C>>CN/C(=N/[SiH3])C(C)C,42 ± 1,0 ± 1
C/N=C(/N[SiH3])C(C)C>>C.C=N/C(=C\C)N[SiH3],91 ± 1,29 ± 1
C/N=C(/N[SiH3])C(C)C>>CCC.CN=C=N[SiH3],96 ± 1,19 ± 1
CCC(=S)C(=C=N)C(C)CC>>CC/C(S)=C(/C#N)C(C)CC,21 ± 1,-20 ± 1
CCC(=S)C(=C=N)C(C)CC>>CC[C@H](C)/C(C=N)=C1\S[C@H]1C,45 ± 1,3 ± 1
CCC(=S)C(=C=N)C(C)CC>>CC/C(S)=C1/C(=N)CCC1C,69 ± 1,-22 ± 1
CCC(=S)C(=C=N)C(C)CC>>C/C=C(\C#N)C(=S)CC.CC,81 ± 1,1 ± 1